Calculated reactions (electronic energies, gas phase; reactants and products apart; closed-shell steps only; machine-learned potential)

CC/[C:1](CO)=N/[BH:2][CH2:3][OH:4]>>CC[CH:1](CO)N=[BH:2].[CH2:3]=[O:4]
broken B2–C3, O4–H5; formed C1–H5
energy change 1.00 ± 0.03 eV   barrier 2.22 ± 0.03 eV

CC/[C:1](CO)=[N:2]/BC[OH:3]>>CC[C:1]1(CO)[NH:2]BC[O:3]1
broken O3–H4; formed C1–O3, N2–H4
energy change -0.72 ± 0.03 eV   barrier 2.83 ± 0.03 eV

CC/C(CO)=N/[BH:1][CH2:2][OH:3]>>CC/C(CO)=N/[BH2:1].[CH2:2]=[O:3]
broken B1–C2, O3–H4; formed B1–H4
energy change 1.19 ± 0.03 eV   barrier 3.92 ± 0.03 eV

---

FCC1(C(=S)C=[S:1])OC=N[CH2:2]1>>FCC1(/C([S-])=C\[SH:1])[O+]=CN=[CH:2]1
broken C2–H3; formed S1–H3
energy change 1.38 ± 0.09 eV   barrier 1.69 ± 0.09 eV

FC[C:1]1(C(C=S)=[S:2])O[CH:4]=N[CH2:3]1>>FC[C:1]1=C(C=S)[S:2][CH:4](N=[CH2:3])O1
broken C1–C3; formed S2–C4
energy change 0.21 ± 0.03 eV   barrier 2.04 ± 0.03 eV

FCC1([C:1](C=S)=[S:2])O[CH:4]=N[CH2:3]1>>FC[C@@]12O[C@@H:4](N=[CH:3]1)[S:2][C@@H:1]2C=S
broken C3–H5; formed C1–H5, S2–C4
energy change -0.11 ± 0.03 eV   barrier 2.24 ± 0.04 eV

FCC1(C(=[S:1])[CH:2]=S)CN=CO1>>FCC1(C([SH:1])=[C:2]=S)CN=CO1
broken C2–H3; formed S1–H3
energy change 0.03 ± 0.03 eV   barrier 2.26 ± 0.09 eV

FC[C:1]1(C(=S)C=S)[CH2:2]N=C[O:3]1>>FC[CH:1](C(=S)C=S)/[CH:2]=N\C=[O:3]
broken C1–O3, C2–H4; formed C1–H4
energy change 0.18 ± 0.03 eV   barrier 2.77 ± 0.03 eV

F[CH2:1][C:2]1(C(=S)C=S)CN=C[O:3]1>>F/[CH:1]=[C:2](\C/N=C\[OH:3])C(=S)C=S
broken C1–H4, C2–O3; formed O3–H4
energy change 0.44 ± 0.03 eV   barrier 2.98 ± 0.04 eV

---

C=CC#C[C:1]#[C:2][CH3:3]>>C=CC#C[C:1]1=[CH:2][CH2:3]1
broken C3–H4; formed C1–C3, C2–H4
energy change 1.08 ± 0.01 eV   barrier 3.27 ± 0.01 eV

C=C[C:1]#CC#C[CH3:2]>>C=C[CH:1]=C=C=C=[CH2:2]
broken C2–H3; formed C1–H3
energy change 0.40 ± 0.01 eV   barrier 3.49 ± 0.01 eV

C[C:3]#CC#[C:2]C=[CH2:1]>>C[CH:3]=C=C=[C:2]1C=[CH:1]1
broken C1–H4; formed C1–C2, C3–H4
energy change 1.71 ± 0.01 eV   barrier 4.27 ± 0.01 eV

CC#CC#[C:3][CH:2]=[CH2:1]>>CC#CC#[CH:3].[CH:1]#[CH:2]
broken C1–H4, C2–C3; formed C3–H4
energy change 1.92 ± 0.01 eV   barrier 5.70 ± 0.01 eV

---

C[CH:1]1[O:2][C:3](=O)[C:4]1=S>>C[CH:1]=[C:4]=S.O=[C:3]=[O:2]
broken C1–O2, C3–C4
energy change -0.61 ± 0.02 eV   barrier 2.08 ± 0.02 eV

C[CH:1]1[O:2]C(=O)[C:3]1=[S:4]>>C[C@H:1]1[C@@:3]2(C(=O)[O:2]2)[S:4]1
broken C1–O2; formed C1–S4, O2–C3
energy change 0.96 ± 0.02 eV   barrier 2.09 ± 0.02 eV

C[CH:1]1[O:2][C:3](=O)[C:4]1=[S:5]>>C[C:1](=[O:2])[CH:4]1[C:3](=O)[S:5]1
broken C1–H6, O2–C3; formed C3–S5, C4–H6
energy change -0.06 ± 0.02 eV   barrier 2.34 ± 0.02 eV

C[CH:1]1[O:2][C:3](=O)[C:4]1=S>>C[CH:1]=[O:2].O=[C:3]=[C:4]=S
broken C1–C4, O2–C3
energy change 2.16 ± 0.09 eV   barrier 2.49 ± 0.02 eV

---

CC1([C:1]#[N:2])NS1.CS/[CH:3]=C/[NH:4]N>>CS[C@H:3](/C=[N:4]\N)[C:1]([C@]1(C)NS1)=[NH:2]
broken N4–H5; formed C1–C3, N2–H5
energy change -1.00 ± 0.04 eV   barrier 1.23 ± 0.04 eV

CC1([C:1]#[N:2])NS1.CS/[CH:3]=C/[NH:4]N>>CS[C@H:3](/C=[N:4]/N)/[N:2]=[CH:1]/[C@]1(C)NS1
broken N4–H5; formed C1–H5, N2–C3
energy change -0.74 ± 0.04 eV   barrier 1.71 ± 0.04 eV

---

CC[C@@:5]1([OH:6])[C@H:3]([BH:2][CH3:1])[O:4]1>>CC[C:5]([CH:3]([CH3:1])[BH:2][OH:6])=[O:4]
broken C1–B2, C3–O4, C5–O6; formed C1–C3, B2–O6
energy change -2.63 ± 0.02 eV   barrier 0.81 ± 0.03 eV

CC[C@:3]1([OH:4])O[C@H:2]1[BH:1]C>>CC[C:3]1=[O+:4][BH-:1](C)[CH2:2]O1
broken C2–C3, O4–H5; formed B1–O4, C2–H5
energy change -1.84 ± 0.02 eV   barrier 1.45 ± 0.02 eV

CC[C@@:3]1([OH:4])[C@H]([BH:1]C)[O:2]1>>CC[C:3]1=[O+:4][BH-:1](C)C1[OH:2]
broken O2–C3, O4–H5; formed B1–O4, O2–H5
energy change -0.63 ± 0.02 eV   barrier 1.58 ± 0.03 eV